Computed reactions, easiest found (electronic energies, gas phase; reactants and products apart; closed-shell steps only)

Start: C/C(S)=C(\F)C(=O)C(C)(O)[SiH3]
  CC(=S)/C(F)=C(\O)C(C)(O)[SiH3]   ΔE 3 ± 1 kcal/mol; barrier 6 ± 1 kcal/mol
  C/C(S)=C(\F)C(=O)C(C)[SiH2]O   ΔE -44 ± 1 kcal/mol; barrier 59 ± 1 kcal/mol
  C/C(S)=C/C(=O)C(C)(O)[SiH2]F   ΔE -58 ± 1 kcal/mol; barrier 66 ± 1 kcal/mol
Start: O[C@]12CNN[C@@]1(Cl)N2
  Cl.N=C1NNCC1=O   ΔE -14 ± 1 kcal/mol; barrier 29 ± 1 kcal/mol
  NC1(O)CNN=C1Cl   ΔE -26 ± 1 kcal/mol; barrier 64 ± 1 kcal/mol
Start: CC(O)Cl.S
  CC=O.Cl.S   ΔE 11 ± 1 kcal/mol; barrier 23 ± 1 kcal/mol
Start: C[C@H](O)/C=C/[C@H](O)S
  CC(O)/C=C/C=S.O   ΔE 7 ± 1 kcal/mol; barrier 40 ± 1 kcal/mol
  CC(O)/C=C/C=O.S   ΔE 7 ± 1 kcal/mol; barrier 42 ± 1 kcal/mol
Start: BO.ClCCC1CCC1
  OBC(Cl)CC1CCC1.[H][H]   ΔE 0 ± 1 kcal/mol; barrier 43 ± 1 kcal/mol
  OB[C@H]1CC[C@H]1CCCl.[H][H]   ΔE 3 ± 1 kcal/mol; barrier 43 ± 1 kcal/mol
  OBC(CCl)C1CCC1.[H][H]   ΔE 3 ± 1 kcal/mol; barrier 44 ± 1 kcal/mol
  CCC1CCC1.OBCl   ΔE -37 ± 1 kcal/mol; barrier 54 ± 1 kcal/mol
Start: CC(Cl)P(C)C.O
  CCCl.CP(C)O   ΔE -7 ± 1 kcal/mol; barrier 70 ± 1 kcal/mol
  C.CC(Cl)P(C)O   ΔE -9 ± 1 kcal/mol; barrier 78 ± 1 kcal/mol
Start: C[C@H](O)N1CSCC[C@@H]1N
  CC(O)NCSCCC=N   ΔE 15 ± 1 kcal/mol; barrier 59 ± 1 kcal/mol
Start: Br.CS(=O)(=O)CCCl
  CS(=O)O.ClCCBr   ΔE 8 ± 1 kcal/mol; barrier 59 ± 1 kcal/mol
  CS(=O)CCCl.OBr   ΔE 46 ± 1 kcal/mol; barrier 62 ± 1 kcal/mol
Start: C#N.CC(=O)NCCCl
  C=C(NCCCl)OC=N   ΔE 19 ± 1 kcal/mol; barrier 46 ± 1 kcal/mol
  C/C(=N/CCCl)OC=N   ΔE 10 ± 1 kcal/mol; barrier 51 ± 1 kcal/mol
  CC(=O)N(C=N)CCCl   ΔE -11 ± 1 kcal/mol; barrier 65 ± 1 kcal/mol
Start: NCCNO
  C=N.C=N.O   ΔE 2 ± 1 kcal/mol; barrier 56 ± 1 kcal/mol
  N=CCN.O   ΔE -26 ± 1 kcal/mol; barrier 62 ± 1 kcal/mol
  C=CNO.N   ΔE 13 ± 1 kcal/mol; barrier 69 ± 1 kcal/mol
  NCNCO   ΔE -32 ± 1 kcal/mol; barrier 82 ± 1 kcal/mol
Start: O=NC1(Cl)OCCCC1=O
  O=C=CCCO/C(Cl)=N\O   ΔE 6 ± 1 kcal/mol; barrier 46 ± 1 kcal/mol
  O=C1CCCO/C(Cl)=N\O1   ΔE -18 ± 1 kcal/mol; barrier 51 ± 1 kcal/mol
  O=[N+]=C(Cl)C(=O)CCC[O-]   ΔE 52 ± 2 kcal/mol; barrier 61 ± 2 kcal/mol
  O=NC(=O)C(=O)CCCCl   ΔE 3 ± 2 kcal/mol; barrier 69 ± 1 kcal/mol
  C=COC(Cl)(N=O)C(=C)O   ΔE 29 ± 1 kcal/mol; barrier 73 ± 1 kcal/mol
  O=CCC/C(O)=C(/Cl)N=O   ΔE -3 ± 1 kcal/mol; barrier 74 ± 1 kcal/mol
  O=NC1(Cl)OCCC=C1O   ΔE 4 ± 1 kcal/mol; barrier 76 ± 1 kcal/mol
  C=CCC(=O)C(O)(Cl)N=O   ΔE 7 ± 1 kcal/mol; barrier 78 ± 1 kcal/mol
Start: C=C=C1CCSCC1C
  C=CCSCCC#CC   ΔE 22 ± 1 kcal/mol; barrier 64 ± 1 kcal/mol
  C=C=C(CCS)C(=C)C   ΔE 17 ± 1 kcal/mol; barrier 80 ± 2 kcal/mol
  C=C=C(CC=S)C(C)C   ΔE 19 ± 1 kcal/mol; barrier 81 ± 2 kcal/mol
  C=C=C(C=C)C(C)CS   ΔE 19 ± 1 kcal/mol; barrier 82 ± 2 kcal/mol